Computed reactions, easiest found (gas phase, no zero-point energy; products apart, ions in contact; from a machine-learned potential, ±3 kJ/mol)

reaction, barrier, reaction energy (kJ/mol)
CNC(C)(Cl)N=C(C)C>>CNC(C)=[N+]=C(C)C.[Cl-]  15  -22
CNC(C)(Cl)N=C(C)C>>C.C=C(C)/N=C(\Cl)NC  314  51